Computed reactions, easiest found (gas phase, no zero-point energy; products apart)

CS(=O)C(Br)CC#N
→ CSO.N#C/C=C/Br: barrier 31 ± 1 kcal/mol, ΔE 19 ± 1 kcal/mol
→ C[S+](O)[C-](Br)CC#N: barrier 49 ± 1 kcal/mol, ΔE 26 ± 1 kcal/mol  ([1,3] hydrogen shift)
→ [CH2-][S+](O)C(Br)CC#N: barrier 51 ± 1 kcal/mol, ΔE 30 ± 1 kcal/mol  ([1,3] hydrogen shift)
→ Br.CS(=O)/C=C/C#N: barrier 62 ± 1 kcal/mol, ΔE 18 ± 1 kcal/mol  (loss of hydrogen bromide)
→ C[S+]([CH-]CC#N)OBr: barrier 64 ± 2 kcal/mol, ΔE 55 ± 1 kcal/mol  ([1,3] shift of a group)
→ [CH2-][S+]1OC(=N)CC1Br: barrier 77 ± 1 kcal/mol, ΔE 22 ± 1 kcal/mol
→ N=C1CC(Br)S(=O)C1: barrier 92 ± 1 kcal/mol, ΔE -3 ± 1 kcal/mol